Calculated barriers (gas phase, no zero-point energy; relative to separate molecules; machine-learned potential, ±0.03 eV)

COS(=O)(=O)OCC[NH2:1].[CH:2]#[N:3]>>COS(=O)(=O)OCC[NH:1][CH:2]=[NH:3]
broken N1–H4; formed N1–C2, H4–N3
activation energy 2.35 eV